Calculated start, saddle point and product (gas phase, electronic energies; machine-learned potential, ±0.6 kcal/mol)

BC(CO)C(=C)OC → B/C=C(\C)OC.C=O (loss of formaldehyde)

Start (Å)
B -0.881 -2.185 -0.191
C 0.249 -1.098 -0.187
C 0.877 -1.176 1.215
O -0.139 -1.086 2.207
C -0.122 0.325 -0.479
C -1.334 0.865 -0.291
O 0.979 1.015 -0.880
C 0.810 2.397 -1.128
H -0.556 -3.308 0.027
H -2.025 -1.948 -0.414
H 1.024 -1.398 -0.902
H 1.630 -0.396 1.348
H 1.347 -2.146 1.359
H -0.580 -0.240 2.082
H -1.545 1.909 -0.457
H -2.149 0.225 0.002
H 1.782 2.773 -1.430
H 0.084 2.564 -1.925
H 0.478 2.916 -0.227

Saddle point (Å), 31.6 kcal/mol above the start
B -0.421 -2.275 -0.255
C 0.462 -1.052 -0.471
C 0.488 -1.299 1.460
O -0.227 -0.440 2.099
C 0.023 0.283 -0.590
C -1.176 0.706 0.024
O 0.955 1.132 -1.032
C 0.642 2.522 -1.082
H 0.061 -3.356 -0.390
H -1.581 -2.167 -0.011
H 1.480 -1.193 -0.812
H 1.576 -1.232 1.498
H 0.151 -2.358 1.535
H -0.792 0.373 1.186
H -1.462 1.745 -0.047
H -1.999 0.009 -0.072
H 1.503 2.996 -1.538
H -0.244 2.697 -1.690
H 0.490 2.917 -0.080

Product (Å), 5.6 kcal/mol from the start
B -0.671 -2.394 -1.108
C 0.279 -1.223 -1.071
C 1.024 -0.720 2.110
O 0.502 0.321 2.427
C -0.051 0.051 -0.713
C -1.398 0.512 -0.270
O 0.939 0.961 -0.754
C 0.709 2.284 -0.271
H -0.275 -3.470 -1.435
H -1.822 -2.289 -0.809
H 1.321 -1.343 -1.352
H 1.952 -0.745 1.523
H 0.591 -1.690 2.395
H -1.345 0.894 0.749
H -1.761 1.314 -0.912
H -2.100 -0.312 -0.306
H 1.636 2.817 -0.454
H -0.098 2.771 -0.814
H 0.498 2.271 0.795

Changing bonds at start, saddle and product (Å; atoms numbered as listed): C2–C3 1.54, 1.95, 3.31; O4–H14 0.96, 1.35, 2.56; C6–H14 2.72, 1.27, 1.09